Easiest reactions found, calculated (electronic energies, gas phase; relative to the pair in contact; products in contact; ±0.5 kcal/mol)

Reactant: C=[N+]([O-])[O-].COC
Product: CC[N+](=O)[O-].C[O-]
Reaction energy: 2 kcal/mol
Barrier: 39 kcal/mol

Reactant: C=[N+]([O-])[O-].COC
Product: C=[N+]([O-])OC.C[O-]
Reaction energy: 40 kcal/mol
Barrier: 45 kcal/mol